Calculated reactions (electronic energies, gas phase; relative to separate molecules; closed-shell steps only; ±0.6 kcal/mol)

reactant: CCC(C)(P)[O:1][PH:2][OH:3]
product: CCC(C)(P)[OH:1].[PH:2]=[O:3]
bonds: broken O1–P2, O3–H4; formed O1–H4
barrier: 41.5 kcal/mol

reactant: CC[C:1](C)([PH2:2])[O:3]PO
product: CC[C:1](C)=[PH:2].OP[OH:3]
bonds: broken C1–O3, P2–H4; formed O3–H4
barrier: 50.9 kcal/mol

reactant: C[CH2:1][C:2](C)(P)[O:3]PO
product: C/[CH:1]=[C:2](\C)P.OP[OH:3]
bonds: broken C1–H4, C2–O3; formed O3–H4
barrier: 63.4 kcal/mol

reactant: C[CH2:1][C:2](C)(OPO)[PH2:3]
product: C[C:2](OPO)=[PH:3].C[CH3:1]
bonds: broken C1–C2, P3–H4; formed C1–H4
barrier: 85.1 kcal/mol

---

reactant: CCC[C:1]1(C)[O:2]C=C[CH2:3][O:4]1
product: C(C=[CH2:3])=[O:2].CCC[C:1](C)=[O:4]
bonds: broken C1–O2, C3–O4
barrier: 33.5 kcal/mol

reactant: CC[CH2:1][C:2]1(C)OCC=C[O:3]1
product: CC/[CH:1]=[C:2](/C)OC/C=C\[OH:3]
bonds: broken C1–H4, C2–O3; formed O3–H4
barrier: 57.9 kcal/mol

reactant: CC[CH2:1][C:2]1(C)OC=CC[O:3]1
product: CC/[CH:1]=[C:2](/C)O/C=C\C[OH:3]
bonds: broken C1–H4, C2–O3; formed O3–H4
barrier: 73.1 kcal/mol

---

reactant: C[C@]1(O)O[C@H]1[SH:3].O=C(Cl)[CH:2]=[O:1]
product: C[C@]1(O)O[C@H]1[S:3][C@H:2](C(=O)Cl)[OH:1]
bonds: broken S3–H4; formed O1–H4, C2–S3
barrier: 35.2 kcal/mol

reactant: C[C@]1([OH:3])O[C@H]1S.O=C(Cl)[CH:2]=[O:1]
product: C[C@]1([O:3][C@H:2](C(=O)Cl)[OH:1])O[C@H]1S
bonds: broken O3–H4; formed O1–H4, C2–O3
barrier: 36.0 kcal/mol

reactant: C[C@]1(O)O[C@H]1[SH:3].O=C(Cl)[CH:2]=[O:1]
product: C[C@]1(O)O[C@H]1[S:3][C@@H:2](C(=O)Cl)[OH:1]
bonds: broken S3–H4; formed O1–H4, C2–S3
barrier: 37.0 kcal/mol

reactant: C[C@]1([OH:3])O[C@H]1S.O=C[C:1](Cl)=[O:2]
product: C[C@]1([O:3][C@:1](Cl)(C=O)[OH:2])O[C@H]1S
bonds: broken O3–H4; formed C1–O3, O2–H4
barrier: 41.9 kcal/mol

---

reactant: CCOC[NH:1][CH2:2][O:3]C
product: CCOC[N:1]=[CH2:2].C[OH:3]
bonds: broken N1–H4, C2–O3; formed O3–H4
barrier: 62.2 kcal/mol

reactant: COCNC[O:3][CH2:2][CH3:1]
product: COCNC[OH:3].[CH2:1]=[CH2:2]
bonds: broken C1–H4, C2–O3; formed O3–H4
barrier: 72.2 kcal/mol

reactant: COC[NH:4][CH2:3][O:2][CH2:1]C
product: COC[NH:4][CH2:1]C.[O:2]=[CH2:3]
bonds: broken C1–O2, C3–N4; formed C1–N4
barrier: 75.9 kcal/mol

---

reactant: CCO[CH:1](Br)[C:2](C)=[O:3]
product: CCO[C@@:1]1(Br)[C@H:2](C)[O:3]1
bonds: broken C1–H4; formed C1–O3, C2–H4
barrier: 66.8 kcal/mol

reactant: CCO[CH:1](Br)C(C)=[O:2]
product: CCO/[C:1](Br)=C(\C)[OH:2]
bonds: broken C1–H3; formed O2–H3
barrier: 67.8 kcal/mol

reactant: CC(=O)[CH:3]([O:2][CH2:1]C)[Br:4]
product: CC(=O)[CH:3]=[O:2].C[CH2:1][Br:4]
bonds: broken C1–O2, C3–Br4; formed C1–Br4
barrier: 68.4 kcal/mol

reactant: CCOC(Br)C([CH3:1])=[O:2]
product: CCOC(Br)C(=[CH2:1])[OH:2]
bonds: broken C1–H3; formed O2–H3
barrier: 75.0 kcal/mol

---

reactant: C/C=C(\C(=O)CC)[C:1]1(C)[CH2:2][NH:3]1
product: C/C=C(C(=O)CC)/[C:1](C)=[N:3]/[CH3:2]
bonds: broken C1–C2, N3–H4; formed C2–H4
barrier: 67.6 kcal/mol

reactant: C/C=C(\C(=O)CC)[C:1]1([CH3:2])C[NH:3]1
product: C/C=C(\C(=O)CC)[C:1](C[NH2:3])=[CH2:2]
bonds: broken C1–N3, C2–H4; formed N3–H4
barrier: 88.5 kcal/mol

---

reactant: CC1=[CH:1][CH2:2]N=C1O
product: CC1=C(O)N=[CH:2][CH2:1]1
bonds: broken C2–H3; formed C1–H3
barrier: 34.6 kcal/mol

reactant: CC1=CC[N:1]=C1[OH:2]
product: CC1=CC[NH:1]C1=[O:2]
bonds: broken O2–H3; formed N1–H3
barrier: 41.9 kcal/mol

reactant: CC1=C[CH2:1][N:2]=C1O
product: Cc1c[cH:1][nH:2]c1O
bonds: broken C1–H3; formed N2–H3
barrier: 43.7 kcal/mol

---

reactant: C[C:3](F)([S:2]C=[CH2:1])[OH:4]
product: C([CH3:1])=[S:2].C[C:3](F)=[O:4]
bonds: broken S2–C3, O4–H5; formed C1–H5
barrier: 32.0 kcal/mol

reactant: C=CS[C:1](C)([OH:2])[F:3]
product: C=CS[C:1](C)=[O:2].[FH:3]
bonds: broken C1–F3, O2–H4; formed F3–H4
barrier: 36.3 kcal/mol

reactant: C=C[S:1][C:2](C)(F)[OH:3]
product: C=C[SH:1].C[C:2](F)=[O:3]
bonds: broken S1–C2, O3–H4; formed S1–H4
barrier: 44.5 kcal/mol

reactant: O[C:3](F)([S:2]C=[CH2:1])[CH3:4]
product: C([CH3:1])=[S:2].O[C:3](F)=[CH2:4]
bonds: broken S2–C3, C4–H5; formed C1–H5
barrier: 54.3 kcal/mol

reactant: C[C:2](O)(SC=[CH2:1])[F:3]
product: C[C-:2](O)/[S+]=C\[CH2:1][F:3]
bonds: broken C2–F3; formed C1–F3
barrier: 61.1 kcal/mol